Calculated barriers (electronic energies, gas phase; closed-shell steps only)

reaction, barrier (kcal/mol)
O=C1CN=C(F)C1 >> C=C(F)/N=C\C=O  74 ± 1
O=C1CN=C(F)C1 >> OC1=CC(F)=NC1  74 ± 1
O=C1CN=C(F)C1 >> C=N/C(F)=C\C=O  77 ± 2
O=C1CN=C(F)C1 >> OC1=CN=C(F)C1  79 ± 1
O=C1CN=C(F)C1 >> O=C1CN2[C@@H](F)[C@H]12  80 ± 2
O=C1CN=C(F)C1 >> O=C1C=C(F)NC1  81 ± 1